[R]COC(C)=O with vinyl alcohol: computed barriers for 5 substituents R (gas phase, electronic energies; reactants and products apart; lowest routes found; from a machine-learned potential, ±0.6 kcal/mol)

R = mercapto: C=CO.CC(=O)OCS → C=COC(C)=O.OCS

R,barrier / kcal/mol,reaction energy / kcal/mol
methylsulfonyl,42,0
mercapto,42,3
dimethylamino,42,4
cyclopropyl,43,4
propynyl,44,3